Calculated reactions (gas phase, no zero-point energy; closed-shell steps only)

Reactions of N#CCc1cccc(N[N+](=O)[O-])c1

| product | barrier (kJ/mol) |
|---|---|
| N#CCc1cccc(/N=[N+](\[O-])O)c1 | 150 ± 4 |
| N#CCC1=CC(=N)C(ON=O)C=C1 | 205 ± 4 |
| N#CCC1=CC=CC(=N)C1ON=O | 206 ± 4 |
| N#CCc1cccc(O[N+](=N)[O-])c1 | 265 ± 4 |

---

Reactions of Cc1cccc([Si](C)(C)C)c1

| product | barrier (kJ/mol) |
|---|---|
| C[Si](C)(C)C1=CC=C[C@@H]2C[C@H]12 | 366 ± 9 |